[R]C(O)CC(=O)C[SiH3]: calculated barriers against R (gas phase, electronic energies; products apart; lowest routes found; from a machine-learned potential, ±0.6 kcal/mol)

R = propargyl: C#CCC(O)CC(=O)C[SiH3] → C#CCC=O.C=C(O)C[SiH3]

| R | barrier (kcal/mol) | reaction energy (kcal/mol) |
|---|---|---|
| H | 41.6 | +33.0 |
| 2-furyl | 38.8 | +25.1 |
| cyano | 42.4 | +35.5 |
| propargyl | 41.5 | +30.4 |
| ethyl | 40.4 | +28.4 |